Easiest reactions found, calculated (electronic energies, gas phase; reactants and products apart; machine-learned potential)

product, barrier, reaction energy (kJ/mol)

Start: C[C@@]1(N=O)C[C@@]12NS2
CC1=[N+]([O-])SC(=N)C1	143 ± 9	-207 ± 2
Start: C=C(N)S.C=C=C/C=C/O
C=C1C=C[C@@H](O)[C@](N)(S)C1	77 ± 3	-236 ± 3
C=C(C/C=C/O)CC(N)=S	90 ± 3	-210 ± 3
N=C(S)CC/C=C\C=C\O	148 ± 3	-172 ± 3
C#C[C@@H](/C=C/O)[C@@](C)(N)S	177 ± 3	-73 ± 3
Start: CO[C@@]1(C)O[C@]1(O)C#N
COC(C)(O)C(=O)C#N	166 ± 3	-62 ± 3
COC(O)(C#N)C(C)=O	218 ± 3	-79 ± 3
CC1(C(O)(O)C#N)CO1	277 ± 3	-23 ± 3
Start: CC1(C)[C@@H]2C[C@@]21C#CCl
C=CC(C#CCl)=C(C)C	218 ± 9	-112 ± 3
Start: CCC1(C)CCC(=S)CN1
CC[C@@]1(C)CC[C@]2(S)CN12	200 ± 3	55 ± 3
CCC1(C)CCC(S)=CN1	248 ± 3	-19 ± 3
C=NC(C)(CC)CCC=S	280 ± 9	92 ± 3
C=C(CC)CCC(=S)CN	332 ± 3	74 ± 3
CCC(C)CCC(=S)C=N	369 ± 9	45 ± 3
CCC(=S)C/N=C(/C)CC	439 ± 3	50 ± 3
CCC(=S)C/N=C(\C)CC	445 ± 3	50 ± 3
CCC1CCC(=S)CNC1	527 ± 3	25 ± 3
Start: CC(C)(C)OC1=C/C(=[O+]/C(F)(F)F)C(=O)O1
CC(C)COC1=C/C(=[O+]/C(F)(F)F)C(=O)O1	114 ± 5	31 ± 5
Start: C=C(C)N[SiH3].C=C(N)NCCl
C/C(N)=N/CCl.C=C(C)N[SiH3]	107 ± 3	-44 ± 3
C=C(C)N([SiH3])C(C)(N)NCCl	122 ± 3	-57 ± 3
CC(C)(C/C(N)=N\CCl)N[SiH3]	141 ± 3	-113 ± 3
Start: COC(C#COCN)CO
C=N.COC(C=C=O)CO	82 ± 3	-48 ± 3
COC(CO)C(=C=O)CN	128 ± 3	-140 ± 3
C=O.COC=C=COCN	198 ± 3	45 ± 3
C=O.NCOC=C=CCO	204 ± 3	26 ± 3
Start: CC(C)(N)C#CC1=CC(O)O1
CC(C)(N)C#CC(=O)/C=C/O	62 ± 3	-97 ± 3
C#CC#CC(C)(C)N.O=CO	248 ± 3	-5 ± 3
CC1(C)NC1=C=C1CC(O)O1	281 ± 4	55 ± 3
C[C@@]1(N)CC1=C=C1C[C@@H](O)O1	323 ± 4	58 ± 3
Start: C/C(C#CN)=N\C(O)=S
C=C(C#CN)/N=C(/O)S	113 ± 3	41 ± 3
C/C(C#CN)=[NH+]\C(=O)[S-]	134 ± 3	15 ± 3
CC(=C=C=N)NC(O)=S	176 ± 3	-15 ± 3
C=C(C#CN)N=C=S.O	230 ± 3	56 ± 3
C/C(C=C=N)=N\C(O)=S	312 ± 3	-64 ± 3
Start: C=C(N)C(=N)N.O/N=C1\C2CN12
C=C(N/C(=N\O)N1CC1)C(=N)N	172 ± 4	-204 ± 4
Start: C/C=C/SC(=O)C(C)=S
CC(=C=O)SC(C)C=S	112 ± 3	48 ± 3
CC(=S)C(=O)C(C)C=S	211 ± 3	23 ± 3
C#CC.CC(=S)C(O)=S	282 ± 3	158 ± 3